Lowest calculated barriers found (electronic energies, gas phase; reactants and products apart; closed-shell steps only; ±0.5 kcal/mol)

reaction, barrier, reaction energy (kcal/mol)
CC1=C=NSC[SiH2]1>>C=S.CC(=[SiH2])C#N,26,25
COC1=CNCN=C1>>C=N/C=C(\C=N)OC,31,15
COC1=CNCN=C1>>COC1=CN=CNC1,53,-8
C#C[C@@]1(O)CCO[C@@H]1C>>C=C=C(O)CCOC=C,62,15
C#C[C@@]1(O)CCO[C@@H]1C>>C=C1O[C@@]12CCO[C@@H]2C,78,1
C#C[C@@]1(O)CCO[C@@H]1C>>C#CC(=O)CCOCC,87,9
C#C[C@@]1(O)CCO[C@@H]1C>>C#CC(=O)C(C)OCC,89,7
C=N[C@@H](N)[C@@H](C)CC>>C/C=C/C.C/N=C/N,52,12
C=N[C@@H](N)[C@@H](C)CC>>C=N.CCC(C)C=N,59,19
C=N[C@@H](N)[C@@H](C)CC>>C=N/C=C(\C)CC.N,79,12
O=C1OC([SiH3])=C1F>>O=C=C(F)C(=O)[SiH3],9,-1
O=C1OC([SiH3])=C1F>>FC#C[SiH3].O=C=O,41,-14
CC1OC(=O)P1.C[C@@H](N)[C@@H](N)F>>C[C@@H](OC=O)PN[C@H](C)[C@@H](N)F,48,-14